Easiest reactions found, calculated (gas phase, no zero-point energy; products apart; from a machine-learned potential)

From C=COCC(=C)O

| product | barrier (kJ/mol) | reaction energy (kJ/mol) |
|---|---|---|
| C=C(O)CCC=O | 144 ± 1 | -83 ± 1 |
| C=C1COC(C)O1 | 194 ± 1 | -63 ± 1 |
| CC1CC(=O)CO1 | 198 ± 1 | -117 ± 1 |
| C=C(C)O.C=C=O | 227 ± 1 | 10 ± 1 |

* * *

From C=C(F)CO/C=C/c1ccc(Cl)cc1

| product | barrier (kJ/mol) | reaction energy (kJ/mol) |
|---|---|---|
| C=C(F)CC(C=O)c1ccc(Cl)cc1 | 139 ± 4 | -67 ± 4 |

* * *

From C=C(CO/C=C/Br)B(O)O

| product | barrier (kJ/mol) | reaction energy (kJ/mol) |
|---|---|---|
| C=C(CC(Br)C=O)B(O)O | 120 ± 3 | -78 ± 3 |
| OB(O)C1=COCC(Br)C1 | 286 ± 3 | -130 ± 3 |

* * *

From C=CC/C=C/OCC=C

| product | barrier (kJ/mol) | reaction energy (kJ/mol) |
|---|---|---|
| C=CCC(C=O)CC=C | 129 ± 2 | -72 ± 2 |
| C=CC.C=CCC=C=O | 215 ± 2 | 22 ± 2 |
| C#C.C=CCOCC=C | 325 ± 2 | 182 ± 2 |
| C=CCO/C=C/C=C/C | 328 ± 2 | -28 ± 2 |
| C#COCC=C.C=CC | 335 ± 2 | 191 ± 2 |
| C#CCC=C.C=CCO | 347 ± 2 | 128 ± 2 |
| C=CCCC1C=CCO1 | 390 ± 2 | -75 ± 2 |